Calculated barriers (gas phase, electronic energies; relative to separate molecules; closed-shell steps only)

**CC1CCN(OCF)C1**
1. CC1C=NCC1.OCF; Ea = 2.20 ± 0.03 eV
2. CC1CCNC1.O=CF; Ea = 2.23 ± 0.09 eV


**CC(S)ON=S.CNOCN**
1. CC1ONSS1.CNOCN; Ea = 0.60 ± 0.03 eV
2. CNOCNSNOC(C)S; Ea = 1.36 ± 0.03 eV  (addition)


**B[C@@H]1/C(=C\F)C(=C=O)[C@H]1CN**
1. B[C@@H]1/C(=C\F)C2=C(O)NC[C@H]21; Ea = 1.89 ± 0.03 eV
2. B[C@@H]1C(CF)=C2C(=O)NC[C@H]21; Ea = 2.21 ± 0.03 eV
3. [NH2+]=C[C@H]1[BH2-][C@@H]1/C(C=C=O)=C\F; Ea = 2.55 ± 0.09 eV
4. B[C@@H]1/C(=C\F)[C@@H]2C(=O)NC[C@@H]12; Ea = 2.86 ± 0.03 eV


**CC#CN(S)OC**
1. C=O.CC=C=NS; Ea = 1.03 ± 0.02 eV  (loss of formaldehyde)
2. CON=C=C(C)S; Ea = 1.61 ± 0.09 eV  ([1,3] shift of a group)
3. CC#CN=S.CO; Ea = 1.61 ± 0.02 eV  (loss of methanol)
4. CC=C=[N+]([S-])OC; Ea = 1.80 ± 0.02 eV  ([1,4] hydrogen shift)


**CN/C(N)=C/Cl.NNC(O)(Cl)Cl**
1. CN/C([NH3+])=C/Cl.NNC(=O)Cl.[Cl-]; Ea = 0.09 ± 0.04 eV  (loss of chloride)


**C=C(NC)C(=C)N(S)COC**
1. C.C=C(NC)C(=C)N(S)C=O; Ea = 3.85 ± 0.09 eV  (loss of methane)


**CNC/C(O)=C1\CNC1=O**
1. CNCC(=O)C1=C(O)NC1; Ea = 0.68 ± 0.03 eV  ([1,5] hydrogen shift)
2. CNCC(=O)C(=C=O)CN; Ea = 2.99 ± 0.03 eV
3. C=C=C(O)CNC.N=C=O; Ea = 3.22 ± 0.03 eV  (retro-[2+2] cycloaddition)
4. CNC/C(O)=C\CN=C=O; Ea = 3.94 ± 0.03 eV
5. CNC.O=C=C1CNC1=O; Ea = 4.41 ± 0.03 eV  (loss of dimethylamine)


**C=NC1=C(C)C2(N)CN2S1**
1. C=NC(=S)/C(C)=C(/N)N=C; Ea = 1.80 ± 0.03 eV
2. C=C1/C(=N\C)SN2CC12N; Ea = 1.81 ± 0.03 eV  ([1,5] hydrogen shift)
3. C=NC1=C(C)C(=N)CNS1; Ea = 2.28 ± 0.03 eV